Calculated reactions (electronic energies, gas phase; machine-learned potential, ±2 kJ/mol)

reaction, barrier (kJ/mol)
C/N=C/SCOC>>COCN(C)C=S,199
C/N=C/SCOC>>C/N=C/OC.C=S,245
C/N=C/SCOC>>COCS.[C-]#[N+]C,266
C/N=C/SCOC>>CN=C=S.COC,283
C/N=C/SCOC>>C/N=C/SC.C=O,330
C/N=C/SCOC>>CNC1COCS1,412